Calculated reactions, lowest barriers found (gas phase, electronic energies; relative to separate molecules; products apart, ions in contact; closed-shell steps only; from a machine-learned potential)

CC1=CCC(C)=C(F)C1

| product | barrier (kcal/mol) | reaction energy (kcal/mol) |
|---|---|---|
| C[C@H]1C=C[C@@]2(C)C[C@@]12F | 72.2 ± 0.6 | 18.1 ± 0.6 |
| CC1=C[C@H](F)[C@@]2(C)C[C@@H]12 | 72.5 ± 0.6 | 12.7 ± 0.6 |
| C=C1C[C@H](F)[C@]2(C)C[C@H]12 | 86.4 ± 0.6 | 13.8 ± 0.6 |

* * *

C=C=C(F)NN.O=Nc1cnsc1

| product | barrier (kcal/mol) | reaction energy (kcal/mol) |
|---|---|---|
| C=C(/C(F)=N/N)N(O)c1cnsc1 | 9.7 ± 0.9 | -55.0 ± 0.9 |

* * *

CCP(C)C(C)=C(C)C

| product | barrier (kcal/mol) | reaction energy (kcal/mol) |
|---|---|---|
| C/P=C(\C)C(C)C.C=C | 53.5 ± 0.6 | 30.0 ± 0.6 |
| C.C=C(C)/C(C)=P/CC | 73.6 ± 0.6 | 23.5 ± 0.6 |
| C=C(C)/C(C)=P/C.CC | 74.1 ± 0.6 | 22.3 ± 0.6 |
| C=C.CPC(C)=C(C)C | 76.3 ± 0.6 | 30.3 ± 0.6 |

* * *

B/C(=N\CC)[SiH2]C

| product | barrier (kcal/mol) | reaction energy (kcal/mol) |
|---|---|---|
| CC[BH2-][N+]#C[SiH2]C | 33.0 ± 0.5 | -27.9 ± 0.5 |
| C=[N+]=C([BH2-]C)[SiH2]C | 41.0 ± 0.6 | 9.1 ± 0.5 |
| CCN1BC1[SiH2]C | 69.0 ± 2.1 | -17.3 ± 0.5 |

* * *

CNCC(C)C=C(C)C

| product | barrier (kcal/mol) | reaction energy (kcal/mol) |
|---|---|---|
| CC1CN(C)C(C)(C)C1 | 76.9 ± 0.6 | -12.7 ± 0.6 |

* * *

O=C1CN2NCOC2(O)N1

| product | barrier (kcal/mol) | reaction energy (kcal/mol) |
|---|---|---|
| O=C1CN(NCO)C(=O)N1 | 29.8 ± 0.7 | -13.1 ± 0.7 |
| NC(=O)CN1NCOC1=O | 38.8 ± 0.7 | -11.0 ± 0.7 |
| O=C1CNNCOC(=O)N1 | 40.9 ± 0.7 | 3.9 ± 0.7 |
| OC1=NC2(O)OCNN2C1 | 54.3 ± 0.7 | 11.4 ± 0.7 |
| O=C1CN(NCO)C(O)=N1 | 57.5 ± 0.7 | 7.2 ± 0.7 |
| O.O=C1CN2NCOC2=N1 | 58.0 ± 0.8 | 24.0 ± 0.7 |

* * *

CCOCPN.PC1CCN=N1

| product | barrier (kcal/mol) | reaction energy (kcal/mol) |
|---|---|---|
| CCOC[P-]N.N#[N+]CCCP | 53.1 ± 2.2 | 23.2 ± 2.2 |

* * *

CN=C=CCCl.S[Si@H]1O[C@@H]1Cl

| product | barrier (kcal/mol) | reaction energy (kcal/mol) |
|---|---|---|
| C/N=C(/CCCl)S[Si@H]1O[C@@H]1Cl | 8.3 ± 0.8 | -32.6 ± 0.8 |